Calculated start, saddle point and product (gas phase, no zero-point energy; ±0.5 kcal/mol)

C[C@H]1SCO[C@@H]1S → CC(C=S)SCO

Reactant (Å):
C 1.45 -0.95 -0.88
C 0.58 0.00 -0.08
S 0.41 1.62 -0.89
C -1.05 1.89 0.15
O -1.70 0.65 0.35
C -0.87 -0.46 0.03
S -1.12 -1.80 1.20
H 2.46 -0.56 -0.98
H 1.04 -1.09 -1.88
H 1.50 -1.91 -0.38
H 0.99 0.15 0.92
H -0.75 2.30 1.12
H -1.73 2.58 -0.35
H -1.19 -0.88 -0.93
H -0.66 -1.14 2.27

Transition state (Å), 37.3 kcal/mol above it:
C 1.48 -0.92 -1.10
C 0.65 -0.09 -0.14
S 0.33 1.59 -0.77
C -0.93 1.76 0.48
O -1.65 0.50 0.48
C -0.74 -0.68 0.06
S -0.99 -1.69 1.51
H 2.47 -0.49 -1.23
H 1.00 -0.99 -2.07
H 1.59 -1.92 -0.69
H 1.14 -0.00 0.83
H -0.49 1.90 1.47
H -1.62 2.56 0.24
H -1.16 -1.05 -0.87
H -1.72 -0.08 1.46

Product (Å), at +7.9 kcal/mol:
C 1.66 -0.84 -1.14
C 0.66 -0.31 -0.11
S -0.04 1.24 -0.77
C -1.04 1.79 0.65
O -2.38 1.39 0.63
C -0.47 -1.27 0.09
S -1.00 -1.80 1.52
H 2.46 -0.12 -1.28
H 1.17 -1.01 -2.09
H 2.09 -1.78 -0.79
H 1.14 -0.11 0.84
H -0.52 1.47 1.55
H -1.03 2.88 0.60
H -0.95 -1.59 -0.84
H -2.42 0.45 0.81

Changing bonds at start, saddle and product (Å; atoms numbered as listed): O5-C6 1.42, 1.55, 3.32; S7-H15 1.34, 1.76, 2.75; O5-H15 2.83, 1.15, 0.96